Calculated barriers (electronic energies, gas phase; closed-shell steps only; from a machine-learned potential, ±0.8 kcal/mol)

reaction, barrier (kcal/mol)
CC(C)(C)C(CN)CC(F)(F)F >> CC(C)(C)C(C=C(F)F)CN.F  73.8
CC(C)(C)C(CN)CC(F)(F)F >> CC(C)(C)C1CN1.CC(F)(F)F  105.4